Loss of methanol, calculated barrier (gas phase, electronic energies; closed-shell steps only; machine-learned potential, ±3 kJ/mol)

(barrier; kJ/mol)
- COC(N)([O-])/C=C/P(C)C → CO.CP(C)/C=C/C(=N)[O-]: 18
- COC(N)(Cl)CO → CO.N/C(Cl)=C\O: 292
- CO[C@]1(N)CO[C@](C)(F)S1 → CC1(F)OCC(=N)S1.CO: 228
- C/C=C(/N=C\OC)SN → C/C=C1/N=CNS1.CO: 175
- CCC(C)(/C=C/[SiH3])OC → C/C=C(C)\C=C\[SiH3].CO: 280
- CCC(C)(/C=C/[SiH3])OC → CC/C(C)=C/C=[SiH2].CO: 353
- CC[C@](O)(OC)[C@@H](C)F → C/C=C(\O)C(C)F.CO: 288
- COC(/C=C\O)CN → CO.NC/C=C/C=O: 145
- CC/C(C)=C\C(CC)OC → C/C=C(C)/C=C\CC.CO: 330
- C=C(N)CC(C)(S)N(C)OC → C=NC(C)(S)CC(=C)N.CO: 245
- COC1(ON)CN1C → CN1C=C1ON.CO: 347
- COC(C)(O)NO → C/C(O)=N/O.CO: 195